Computed reactions and their energies (electronic energies, gas phase; reactants and products apart; ±0.03 eV)

F[C:3]1=C[PH:4]1.NN(CCl)[CH:2]=[CH2:1]>>NN(CCl)[CH2:2][CH2:1][C:3]1(F)C=[P:4]1
broken P4-H5; formed C1-C3, C2-H5
energy change -1.65 eV

FC1=[CH:3][PH:4]1.NN(CCl)[CH:2]=[CH2:1]>>NN(CCl)[C@H:2]([CH3:1])[C@@H:3]1C(F)=[P:4]1
broken P4-H5; formed C1-H5, C2-C3
energy change -1.44 eV

FC1=C[PH:3]1.NN(CCl)[CH:2]=[CH2:1]>>NN(CCl)[CH:2]([CH3:1])[P:3]1C=C1F
broken P3-H4; formed C1-H4, C2-P3
energy change -1.08 eV

FC1=[CH:3][PH:4]1.NN(CCl)[CH:2]=[CH2:1]>>NN(CCl)[CH:2]1[CH2:1][PH:4]2=C(F)[CH:3]12
formed C1-P4, C2-C3
energy change 0.36 eV

---

OC1=C=[N:1][CH2:2][CH2:3][S:4]1>>OC(C#[N:1])=[S:4].[CH2:2]=[CH2:3]
broken N1-C2, C3-S4
energy change -0.84 eV

C1CSC([OH:1])=[C:2]=N1>>C1CSC(=[O:1])[CH:2]=N1
broken O1-H3; formed C2-H3
energy change -2.14 eV

O[C:1]1=C=N[CH2:2][CH2:3][S:4]1>>O[C:1]#CN=[CH2:2].[CH2:3]=[S:4]
broken C1-S4, C2-C3
energy change 1.76 eV

C1=NCC[S:3][C:2]=1[OH:1]>>C(=NCC[SH:3])=[C:2]=[O:1]
broken O1-H4, C2-S3; formed S3-H4
energy change 0.08 eV